Calculated reactions, lowest barriers found (gas phase, no zero-point energy; reactants and products apart; machine-learned potential, ±0.9 kcal/mol)

reactant: C=CO.O=C1C=C(C2CC2)C(=O)N1
product: O=CCC1(O)C=C(C2CC2)C(=O)N1
barrier: 24.5 kcal/mol
reaction energy: -10.0 kcal/mol

reactant: C=CO.O=C1C=C(C2CC2)C(=O)N1
product: O=C1N=C(OCCO)C=C1C1CC1
barrier: 54.3 kcal/mol
reaction energy: +7.9 kcal/mol

reactant: C=CO.O=C1C=C(C2CC2)C(=O)N1
product: CC=O.O=C1C=C(C2CC2)C(=O)N1
barrier: 66.5 kcal/mol
reaction energy: -9.3 kcal/mol

reactant: C=CO.O=C1C=C(C2CC2)C(=O)N1
product: O=C1NC2=C[C@@]1(C1CC1)[C@@H](O)CO2
barrier: 71.8 kcal/mol
reaction energy: +54.8 kcal/mol


reactant: C=CO.CS(=O)(=O)C1=CC(=O)NC1=O
product: CS1(=O)=C2C(=O)NC(=O)C2CC(O)O1
barrier: 17.2 kcal/mol
reaction energy: -6.9 kcal/mol

reactant: C=CO.CS(=O)(=O)C1=CC(=O)NC1=O
product: CC(O)OC1=NC(=O)C=C1S(C)(=O)=O
barrier: 24.5 kcal/mol
reaction energy: -6.4 kcal/mol

reactant: C=CO.CS(=O)(=O)C1=CC(=O)NC1=O
product: C=COC1C(=O)NC(=O)C1=S(C)(=O)O
barrier: 25.0 kcal/mol
reaction energy: +14.0 kcal/mol

reactant: C=CO.CS(=O)(=O)C1=CC(=O)NC1=O
product: CS1(=O)=C2C(=O)NC(=O)C2C(O)CO1
barrier: 32.8 kcal/mol
reaction energy: -2.6 kcal/mol

reactant: C=CO.CS(=O)(=O)C1=CC(=O)NC1=O
product: CS(=O)(=O)C1=CC(OCCO)=NC1=O
barrier: 51.5 kcal/mol
reaction energy: +6.1 kcal/mol

reactant: C=CO.CS(=O)(=O)C1=CC(=O)NC1=O
product: CS(=O)(=O)C1=CC(=O)N=C1OCCO
barrier: 53.6 kcal/mol
reaction energy: +6.1 kcal/mol

reactant: C=CO.CS(=O)(=O)C1=CC(=O)NC1=O
product: CS(=O)(=O)[C@@]12C=C(NC1=O)OC[C@@H]2O
barrier: 60.3 kcal/mol
reaction energy: +47.7 kcal/mol


reactant: C=CO.CCC1=CC(=O)NC1=O
product: CCC1=CC(O)(CC=O)NC1=O
barrier: 22.7 kcal/mol
reaction energy: -11.3 kcal/mol

reactant: C=CO.CCC1=CC(=O)NC1=O
product: C=COC1(CC)CC(=O)NC1=O
barrier: 48.9 kcal/mol
reaction energy: -11.8 kcal/mol

reactant: C=CO.CCC1=CC(=O)NC1=O
product: CCC1=CC(=O)N(CCO)C1=O
barrier: 62.9 kcal/mol
reaction energy: -20.2 kcal/mol


reactant: C=CO.NCC1=CC(=O)NC1=O
product: NCC1=CC(=O)NC1(O)CC=O
barrier: 22.5 kcal/mol
reaction energy: -11.4 kcal/mol

reactant: C=CO.NCC1=CC(=O)NC1=O
product: NCC1(CC=O)CC(=O)NC1=O
barrier: 23.1 kcal/mol
reaction energy: -34.2 kcal/mol

reactant: C=CO.NCC1=CC(=O)NC1=O
product: NCC1=CC(O)(CC=O)NC1=O
barrier: 23.2 kcal/mol
reaction energy: -11.7 kcal/mol

reactant: C=CO.NCC1=CC(=O)NC1=O
product: NCC1=C2NC(=O)[C@@H]1[C@H](O)CO2
barrier: 69.8 kcal/mol
reaction energy: +54.3 kcal/mol

reactant: C=CO.NCC1=CC(=O)NC1=O
product: NC[C@@]12C=C(NC1=O)OC[C@@H]2O
barrier: 70.5 kcal/mol
reaction energy: +49.9 kcal/mol